Calculated relative energies of isomers, kcal/mol (gas phase, no zero-point energy; best shapes found; machine-learned potential, ±0.6 kcal/mol)

C=C1CNC(CC)N1C < C=C(C/N=C/CC)NC < C/C=C/NC/C(C)=N/C < CC[C-]1NCC(C)=[N+]1C < [CH-]=C1CNC(CC)[NH+]1C
0.0, 7.6, 11.0, 33.1, 67.1

CC1N=C(N)C(=O)O1 < CC(=O)/N=C(/N)C=O < C=CO/N=C(/N)C=O < CC1ON1C(N)=C=O
0.0, 17.7, 76.6, 97.8

C/C(F)=C/CN(N)C=O < C=CC(C)(F)O/C=N/N < C/C(F)=[C-]/C[NH+](N)C=O
0.0, 17.6, 84.5

CC[SiH2]C#N < [C-]#[N+][SiH2]CC < N=C1CC[SiH2]1
0.0, 4.1, 31.1

[BH3-]O/[N+](O)=C/C=C/C(=O)O < [BH3-]O[N+](=O)/C=C\CC(=O)O < [BH3-]O[N+](O)=C=CCC(=O)O
0.0, 2.5, 30.2

CC(C)=C(C)/N=C(\C)N < CC(=N)NC(C)=C(C)C < C=C(N)/N=C(/C)C(C)C < CC1=NC(C)(N)C1(C)C
0.0, 2.9, 8.2, 9.1